[4+2] cycloaddition, calculated (gas phase, electronic energies; relative to the pair in contact; ±4 kJ/mol)

reaction energy, barrier in kJ/mol
BrCCOc1ccccc1.CC#[O+]>>CC1=[O+][C@H]2C=C[C@]1(OCCBr)C=C2  82  119
C=[NH2+].CC(Br)c1ccc(C(F)(F)F)cc1>>C[C@@H](Br)C1=C[C@H]2[NH2+]C[C@@H]1C=C2C(F)(F)F  17  84
BrCCCc1ccccc1.CC#[O+]>>CC1=[O+][C@H]2C=C[C@]1(CCCBr)C=C2  56  80
C=[NH2+].Fc1ccc(CCBr)cc1>>FC1=C[C@@H]2[NH2+]C[C@H]1C=C2CCBr  36  100
CC(Br)c1ccc(Cl)cc1.O=[N+]=O>>C[C@@H](Br)C1=C[C@@H]2C(Cl)=C[C@H]1O[N+]2=O  18  52